Lowest calculated barriers found (gas phase, electronic energies; products apart; from a machine-learned potential, ±2 kJ/mol)

**CC(=O)/C=C\ON=O**

| product | barrier (kJ/mol) | reaction energy (kJ/mol) |
|---|---|---|
| CC(=O)C=C=O.N=O | 155 | +30 |
| O=NCC(=O)/C=C\O | 214 | -16 |
| CC(O)=C=CON=O | 277 | +110 |